O=C(O)CC1CO1 with 14 partners: lowest computed barriers found (gas phase, no zero-point energy; reactants and products apart; closed-shell steps only; from a machine-learned potential)

| partner | products | barrier (kJ/mol) | reaction energy (kJ/mol) |
|---|---|---|---|
| hydrogen bromide | OC(O)(Br)CC1CO1 | 87 ± 2 | 3 ± 2 |
| methyl vinyl ether | CO[C@@H](C)OC(=O)C[C@@H]1CO1 | 104 ± 2 | -83 ± 2 |
| hydroxylamine | ONC(O)(O)CC1CO1 | 123 ± 3 | -18 ± 3 |
| pyrrole | O=C(C[C@@H]1CO1)O[C@H]1CC=CN1 | 137 ± 4 | 24 ± 4 |
| hydrogen fluoride | OC(O)(F)CC1CO1 | 137 ± 2 | -11 ± 2 |
| methanol | COC(O)(O)CC1CO1 | 154 ± 2 | -17 ± 2 |
| ethanol | CCOC(O)(O)CC1CO1 | 155 ± 2 | -13 ± 2 |
| ammonia | NC(O)(O)CC1CO1 | 158 ± 2 | 6 ± 2 |
| hydrogen sulfide | OC(O)(S)CC1CO1 | 164 ± 2 | 11 ± 2 |
| methanethiol | CSC(O)(O)CC1CO1 | 165 ± 3 | 8 ± 3 |
| N,N-dimethylvinylamine | CN(C)CCOC(=O)CC1CO1 | 191 ± 4 | -39 ± 4 |
| phosphine | OC(O)(P)CC1CO1 | 233 ± 2 | 8 ± 2 |
| trimethylphosphine | C.CP(C)OC(=O)CC1CO1 | 287 ± 3 | -37 ± 3 |
| isoprene | C=C[C@@H](C)C[C@H](C(=O)O)[C@H]1CO1 | 308 ± 2 | -77 ± 2 |